Computed reactions, easiest found (electronic energies, gas phase; reactants and products apart; closed-shell steps only)

# NP1CCC1O
→ N[P-]CCC=[OH+]: barrier 206 ± 9 kJ/mol, ΔE = 183 ± 9 kJ/mol
→ C=C.N/P=C\O: barrier 245 ± 2 kJ/mol, ΔE = 112 ± 2 kJ/mol
→ C=CC(O)PN: barrier 259 ± 2 kJ/mol, ΔE = 38 ± 2 kJ/mol
→ CCC1OP1N: barrier 306 ± 2 kJ/mol, ΔE = -40 ± 2 kJ/mol
→ NP1C=CC1.O: barrier 308 ± 2 kJ/mol, ΔE = 52 ± 2 kJ/mol
→ NP(O)C1CC1: barrier 311 ± 2 kJ/mol, ΔE = -62 ± 2 kJ/mol
→ CCP(N)C=O: barrier 344 ± 2 kJ/mol, ΔE = -25 ± 2 kJ/mol

# FC1C=CC=C1Cl
→ FC1=C(Cl)C=CC1: barrier 136 ± 2 kJ/mol, ΔE = -14 ± 2 kJ/mol
→ FC1=CC=CC1Cl: barrier 148 ± 2 kJ/mol, ΔE = -3 ± 2 kJ/mol
→ FC1(Cl)C=CC=C1: barrier 212 ± 2 kJ/mol, ΔE = -5 ± 2 kJ/mol
→ FC1C=CC(Cl)=C1: barrier 226 ± 2 kJ/mol, ΔE = -4 ± 2 kJ/mol

# COc1ccc(O[N+](=O)[O-])cc1
→ COC1=CC(ON=O)C(=O)C=C1: barrier 111 ± 9 kJ/mol, ΔE = -37 ± 4 kJ/mol

# N=C(P)CPCl.Nc1on(F)osc1N
→ N=C1ON(F)OS[C@@]1(N)[C@](N)(P)CPCl: barrier 79 ± 4 kJ/mol, ΔE = -85 ± 4 kJ/mol
→ N=C1SON(F)O[C@@]1(N)[C@](N)(P)CPCl: barrier 99 ± 4 kJ/mol, ΔE = -69 ± 4 kJ/mol

# CC(=C=S)CN=C(N)N
→ C=NC(N)(N)SC#CC: barrier 175 ± 3 kJ/mol, ΔE = 124 ± 3 kJ/mol
→ CC(=C=S)CNC(=N)N: barrier 185 ± 3 kJ/mol, ΔE = 5 ± 3 kJ/mol
→ C=NC(=N)N.CC=C=S: barrier 193 ± 3 kJ/mol, ΔE = 119 ± 3 kJ/mol
→ CC(=C=S)C/N=C(\[NH-])[NH3+]: barrier 216 ± 3 kJ/mol, ΔE = 151 ± 3 kJ/mol
→ C=C=C=S.C=NC(N)N: barrier 308 ± 3 kJ/mol, ΔE = 238 ± 3 kJ/mol

# C=CC(=S)/C(C)=C(/C)C=C
→ C=C[C@@]12CC=C(C)[C@]1(C)S2: barrier 130 ± 3 kJ/mol, ΔE = -74 ± 3 kJ/mol
→ CC1=C(C)C2CCC=C1S2: barrier 189 ± 3 kJ/mol, ΔE = 44 ± 3 kJ/mol
→ CC1=C(C)[C@@H]2CC[C@@H]2C1=S: barrier 212 ± 3 kJ/mol, ΔE = -99 ± 3 kJ/mol
→ C=c1s/c(=C\C)c(C)c1C: barrier 283 ± 3 kJ/mol, ΔE = -127 ± 3 kJ/mol

# C=C(S)/C(C)=N\C(Cl)=C/C
→ C=C1SC1(C)/N=C(/Cl)CC: barrier 126 ± 3 kJ/mol, ΔE = 12 ± 3 kJ/mol
→ CC1=C(S)CC(C)C(Cl)=N1: barrier 197 ± 9 kJ/mol, ΔE = -110 ± 3 kJ/mol

# CC[SiH2]CN=O
→ C=NO[SiH2]CC: barrier 111 ± 2 kJ/mol, ΔE = -137 ± 2 kJ/mol
→ CC[SiH]1C[NH+]1[O-]: barrier 192 ± 2 kJ/mol, ΔE = 93 ± 2 kJ/mol
→ CC[SiH]1CN1O: barrier 207 ± 9 kJ/mol, ΔE = 18 ± 2 kJ/mol
→ CC[SiH2]/C=N\O: barrier 223 ± 2 kJ/mol, ΔE = -54 ± 2 kJ/mol
→ CC[SiH](C)N=O: barrier 306 ± 2 kJ/mol, ΔE = -33 ± 9 kJ/mol

# BC(C)(C)OC
→ [BH3-]C/C(C)=[O+]\C: barrier 98 ± 2 kJ/mol, ΔE = 37 ± 2 kJ/mol
→ BCOC(C)C: barrier 265 ± 2 kJ/mol, ΔE = -17 ± 2 kJ/mol
→ B=C(C)C.CO: barrier 340 ± 2 kJ/mol, ΔE = 124 ± 2 kJ/mol

# NC(=O)c1ccc(CO)cc1
→ N=C(O)c1ccc(CO)cc1: barrier 188 ± 3 kJ/mol, ΔE = 47 ± 3 kJ/mol
→ N=C=O.OCc1ccccc1: barrier 337 ± 3 kJ/mol, ΔE = 74 ± 3 kJ/mol
→ C=O.NC(=O)c1ccccc1: barrier 385 ± 3 kJ/mol, ΔE = 82 ± 3 kJ/mol

# O=Cc1ccc(B(O)O)cc1
→ O=CC1=CCC2(C=C1)OB2O: barrier 354 ± 3 kJ/mol, ΔE = 261 ± 3 kJ/mol

# OC#CO[C@@H](CO)[C@H]([SiH3])Cl
→ O/C=C\C([SiH3])Cl.O=C=CO: barrier 156 ± 3 kJ/mol, ΔE = -60 ± 3 kJ/mol
→ OC#CO[C@H]1CO[SiH2][C@@H]1Cl.[H][H]: barrier 183 ± 3 kJ/mol, ΔE = -35 ± 3 kJ/mol
→ OC#COC(CO)C[SiH2]Cl: barrier 228 ± 3 kJ/mol, ΔE = -163 ± 3 kJ/mol
→ O[C@@H]1[C]O[C@H]([C@H]([SiH3])Cl)CO1: barrier 229 ± 3 kJ/mol, ΔE = 4 ± 3 kJ/mol
→ O[C@H]1[C]O[C@H]([C@H]([SiH3])Cl)CO1: barrier 243 ± 3 kJ/mol, ΔE = 9 ± 3 kJ/mol